Computed reactant, transition state and product (gas phase, no zero-point energy; from a machine-learned potential, ±2 kJ/mol)

O=C(F)[C@]12N[C@H]1S2 → N=CC(=S)C(=O)F

Start (Å)
O -0.08 0.43 -2.40
C -0.19 -0.27 -1.45
F -0.16 -1.60 -1.54
C -0.37 0.16 -0.06
N -0.43 -0.68 1.14
C 0.63 0.30 0.98
S -0.26 1.82 0.63
H -1.15 -0.32 1.76
H 1.68 0.10 0.95

Saddle point (Å), 69 kJ/mol above the start
O -0.74 0.35 -2.42
C -0.27 -0.20 -1.49
F 0.17 -1.46 -1.56
C -0.09 0.37 -0.12
N -0.49 -0.64 1.02
C 0.75 -0.19 0.91
S -0.18 2.01 0.31
H -1.09 -0.34 1.79
H 1.59 0.04 1.55

Product (Å), -143 kJ/mol from the start
O -1.39 0.15 -1.93
C -0.34 -0.04 -1.44
F 0.53 -0.94 -1.91
C 0.25 0.69 -0.26
N -0.48 -1.12 1.06
C 0.11 0.01 1.03
S 0.96 2.13 -0.45
H -0.51 -1.49 2.01
H 0.54 0.54 1.89

Bond lengths, start to saddle to product (Å; atoms in order): C4–N5 1.46, 1.58, 2.36; C6–S7 1.79, 2.46, 2.72


C=NCC1=C(C)C1Cl → C#N.C=C1[C@@H](Cl)[C@H]1C (loss of hydrogen cyanide)

Start (Å)
C 2.40 -0.91 0.70
N 2.54 -0.08 -0.25
C 1.36 0.57 -0.80
C 0.07 0.36 -0.09
C -1.18 0.00 -0.07
C -2.41 -0.49 -0.73
C -0.67 0.64 1.15
Cl -1.16 2.34 1.52
H 1.43 -1.17 1.14
H 3.28 -1.40 1.09
H 1.27 0.26 -1.84
H 1.57 1.64 -0.81
H -3.14 0.31 -0.78
H -2.20 -0.85 -1.73
H -2.85 -1.30 -0.15
H -0.52 0.13 2.09

Saddle point (Å), 187 kJ/mol above the start
C 1.60 -1.30 0.35
N 2.31 -0.45 -0.13
C 1.40 1.04 -0.87
C 0.15 0.96 -0.30
C -0.69 -0.08 0.08
C -1.94 -0.76 -0.36
C -0.41 1.03 1.06
Cl -1.66 2.25 1.39
H 0.25 -0.96 0.34
H 1.81 -2.27 0.78
H 1.53 0.71 -1.90
H 2.07 1.83 -0.56
H -2.74 -0.02 -0.44
H -1.81 -1.23 -1.33
H -2.25 -1.51 0.37
H 0.16 0.82 1.96

Product (Å), -20 kJ/mol from the start
C 2.44 -2.60 2.07
N 2.02 -1.57 1.76
C 0.71 1.87 -1.50
C 0.21 1.06 -0.58
C -0.51 -0.17 -0.25
C -1.92 -0.39 -0.74
C -0.18 0.88 0.81
Cl -1.46 1.89 1.49
H 0.08 -1.07 -0.13
H 2.82 -3.56 2.35
H 0.75 1.58 -2.54
H 1.08 2.85 -1.23
H -2.45 0.56 -0.80
H -1.91 -0.83 -1.74
H -2.46 -1.05 -0.08
H 0.56 0.62 1.55

Changing bonds at start, saddle and product (Å; atoms numbered as listed): C1–H9 1.09, 1.40, 3.57; N2–C3 1.46, 1.90, 4.92; C5–H9 3.12, 1.32, 1.08


C=C(C)[C@]1(S)C[C@H](N(C)O)O1 → C=C(C)C(=S)CC(O)N(C)O

Start (Å)
C 1.80 1.70 -0.55
C 1.30 0.50 -0.86
C 2.14 -0.72 -1.05
C -0.17 0.32 -1.09
S -0.43 0.45 -2.88
C -1.16 1.11 -0.20
C -1.65 -0.25 0.27
N -1.54 -0.54 1.66
C -0.21 -0.42 2.24
O -1.96 -1.89 1.84
O -0.66 -0.94 -0.57
H 1.17 2.57 -0.43
H 2.87 1.84 -0.42
H 3.20 -0.49 -0.90
H 2.00 -1.13 -2.05
H 1.85 -1.50 -0.34
H -1.70 0.04 -2.86
H -1.90 1.69 -0.75
H -0.69 1.72 0.56
H -2.65 -0.54 -0.03
H 0.51 -1.07 1.76
H 0.13 0.61 2.16
H -0.29 -0.68 3.29
H -1.35 -2.43 1.31

Saddle point (Å), 140 kJ/mol above the start
C 1.89 1.68 -0.34
C 1.37 0.57 -0.88
C 2.21 -0.58 -1.33
C -0.09 0.48 -1.14
S -0.62 0.28 -2.84
C -1.07 1.20 -0.20
C -1.69 -0.13 0.19
N -1.68 -0.48 1.55
C -0.39 -0.49 2.23
O -2.26 -1.77 1.68
O -0.67 -0.91 -0.63
H 1.27 2.52 -0.04
H 2.96 1.79 -0.22
H 3.26 -0.40 -1.11
H 2.08 -0.75 -2.40
H 1.90 -1.50 -0.82
H -1.03 -0.96 -1.76
H -1.75 1.87 -0.72
H -0.60 1.72 0.63
H -2.67 -0.35 -0.22
H 0.30 -1.21 1.77
H 0.06 0.50 2.17
H -0.56 -0.75 3.26
H -1.65 -2.38 1.24

Product (Å), -41 kJ/mol from the start
C 2.48 0.82 -0.34
C 1.72 0.59 -1.43
C 2.36 0.53 -2.79
C 0.26 0.36 -1.33
S -0.58 -0.14 -2.65
C -0.46 0.62 -0.03
C -1.39 -0.52 0.35
N -2.17 -0.18 1.52
C -1.40 -0.02 2.75
O -3.09 -1.25 1.73
O -0.65 -1.72 0.60
H 2.08 0.84 0.66
H 3.54 0.96 -0.45
H 3.42 0.76 -2.71
H 1.89 1.24 -3.47
H 2.24 -0.46 -3.23
H -0.54 -2.18 -0.23
H -1.05 1.53 -0.15
H 0.24 0.78 0.78
H -2.11 -0.69 -0.45
H -0.80 -0.91 2.99
H -0.75 0.84 2.66
H -2.11 0.16 3.55
H -2.53 -2.04 1.77

Changing bonds at start, saddle and product (Å; atoms numbered as listed): C4–O11 1.44, 1.58, 2.98; S5–H17 1.34, 1.70, 3.17; O11–H17 2.70, 1.19, 0.96